Computed reactions, easiest found (gas phase, electronic energies; reactants and products apart; closed-shell steps only)

CC/C(=C/CCCl)OC
* C=C/C=C(/CC)OC.Cl, activation energy 245 ± 3 kJ/mol; reaction energy +63 ± 3 kJ/mol


Cl[C@H]1C=C[C@@H]2C[C@H]1N2
* Cl[C@H]1[C@H]2C=CN[C@@H]1C2, activation energy 201 ± 9 kJ/mol; reaction energy -15 ± 2 kJ/mol
* C=C/C=C\C(Cl)C=N, activation energy 226 ± 9 kJ/mol; reaction energy +22 ± 2 kJ/mol


C/C=C(\O)[BH2-][N+]1(Cl)CC1Br
* CC1C(Br)C[N+]2(Cl)[BH2-]C12O, activation energy 136 ± 9 kJ/mol; reaction energy -132 ± 3 kJ/mol
* C[C@H]1C[C@H](Br)N(Cl)[BH2-]C1=[OH+], activation energy 152 ± 3 kJ/mol; reaction energy -152 ± 3 kJ/mol
* CCC(=O)[BH2-][N+]1=C(Br)C1.Cl, activation energy 179 ± 3 kJ/mol; reaction energy -40 ± 3 kJ/mol
* C/C=C(\O)[BH-](Cl)[NH+]1CC1Br, activation energy 183 ± 3 kJ/mol; reaction energy -286 ± 3 kJ/mol


O=CC1=CC1=O.OCOC(O)Cl
* O=C1/C(=C/O)[C@H]1OCO[C@@H](O)Cl, activation energy 90 ± 4 kJ/mol; reaction energy -15 ± 4 kJ/mol


O=C(O)C1=C=C(S)CC(O)O1
* O=C(O)C1=CC(=S)CC(O)O1, activation energy 96 ± 3 kJ/mol; reaction energy -203 ± 3 kJ/mol
* C=CO.O=C(O)C(=O)C#CS, activation energy 156 ± 4 kJ/mol; reaction energy +55 ± 3 kJ/mol
* O=C(O)C#CC(=S)CC(O)O, activation energy 184 ± 3 kJ/mol; reaction energy -50 ± 3 kJ/mol
* O=CCC(S)=C=C(O)C(=O)O, activation energy 188 ± 3 kJ/mol; reaction energy -78 ± 3 kJ/mol
* O=C(O)C#CC(S)CC(=O)O, activation energy 209 ± 3 kJ/mol; reaction energy -145 ± 3 kJ/mol


CCNC(=N)CN
* CC/N=C(/N)CN, activation energy 208 ± 2 kJ/mol; reaction energy +12 ± 2 kJ/mol
* CCNC1(N)CN1, activation energy 224 ± 2 kJ/mol; reaction energy +105 ± 2 kJ/mol
* CCN/C(N)=C\N, activation energy 264 ± 2 kJ/mol; reaction energy +45 ± 2 kJ/mol
* C=C.N=C(N)CN, activation energy 273 ± 2 kJ/mol; reaction energy +91 ± 2 kJ/mol
* CCN.N=C1CN1, activation energy 321 ± 2 kJ/mol; reaction energy +218 ± 2 kJ/mol
* CC[NH2+]/C([NH-])=C/N, activation energy 326 ± 2 kJ/mol; reaction energy +211 ± 2 kJ/mol


C#C[C@](C)(CF)[C@@H](O)/C=C\N
* C#C[C@](C)(CF)[C@@H](O)CC=N, activation energy 235 ± 3 kJ/mol; reaction energy -13 ± 3 kJ/mol
* C#C/C(C)=C/F.NC/C=C\O, activation energy 249 ± 3 kJ/mol; reaction energy +91 ± 3 kJ/mol
* C=C=C(C)CF.NC=C=CO, activation energy 292 ± 3 kJ/mol; reaction energy +157 ± 3 kJ/mol
* C[C@]1(CF)C2=C[C@@H](N)[C@H]2[C@@H]1O, activation energy 302 ± 3 kJ/mol; reaction energy +110 ± 3 kJ/mol
* C=CC(C)(CF)/C(O)=C\C=N, activation energy 310 ± 3 kJ/mol; reaction energy -61 ± 3 kJ/mol


O=C1[C@H]2C=NC[C@@H]1SS2
* O=C1C=CN=CC1SS, activation energy 230 ± 3 kJ/mol; reaction energy +21 ± 3 kJ/mol
* [C-]#[N+]CC1SSCC1=O, activation energy 272 ± 3 kJ/mol; reaction energy +54 ± 3 kJ/mol
* O=CC1C=NC=CSS1, activation energy 295 ± 3 kJ/mol; reaction energy +83 ± 3 kJ/mol
* OC12C3=C[N-]CC1S[S+]32, activation energy 295 ± 3 kJ/mol; reaction energy +200 ± 3 kJ/mol
* O[C@@]12[C@H]3N=C[C@@H]1SS[C@H]32, activation energy 310 ± 3 kJ/mol; reaction energy +71 ± 3 kJ/mol
* OC1=C2CN=CC1SS2, activation energy 313 ± 3 kJ/mol; reaction energy +190 ± 3 kJ/mol


C=C(S)N1CC1(C)Cl
* C=C([S-])[NH+]1CC1(C)Cl, activation energy 142 ± 2 kJ/mol; reaction energy +88 ± 2 kJ/mol
* C=C(Cl)C/N=C(\C)S, activation energy 153 ± 2 kJ/mol; reaction energy -64 ± 2 kJ/mol
* C=C(Cl)C/N=C(/C)S, activation energy 172 ± 2 kJ/mol; reaction energy -75 ± 2 kJ/mol
* C/C(Cl)=C/N=C(\C)S, activation energy 190 ± 9 kJ/mol; reaction energy -89 ± 2 kJ/mol
* CC1(Cl)CCC(S)=N1, activation energy 194 ± 2 kJ/mol; reaction energy -174 ± 2 kJ/mol
* C=C(S)N1CC1=C.Cl, activation energy 194 ± 2 kJ/mol; reaction energy +122 ± 2 kJ/mol
* CC(=S)N1CC1(C)Cl, activation energy 215 ± 2 kJ/mol; reaction energy -48 ± 2 kJ/mol


CC/C(C)=C\F.O=Nc1cnsc1
* CC[C@]1(C)ON=C2C=NS[C@H]2[C@@H]1F, activation energy 75 ± 4 kJ/mol; reaction energy -128 ± 4 kJ/mol
* C/C(=C/F)[C@H](C)[C@H]1SN=C/C1=N/O, activation energy 147 ± 9 kJ/mol; reaction energy -87 ± 4 kJ/mol
* C=C(CC)[C@H](F)[C@@H]1NSC=C1N=O, activation energy 192 ± 4 kJ/mol; reaction energy +20 ± 4 kJ/mol


CC(=O)C(=O)F.NCC(=O)CF
* CC(O)(O/C(=C/F)CN)C(=O)F, activation energy 139 ± 4 kJ/mol; reaction energy -8 ± 4 kJ/mol
* CC(=O)C(O)(F)O/C(=C\N)CF, activation energy 144 ± 4 kJ/mol; reaction energy -21 ± 4 kJ/mol
* CC(=O)NCC(=O)CF.O=CF, activation energy 198 ± 4 kJ/mol; reaction energy -71 ± 4 kJ/mol
* C[C@]1(O)O[C@@]1(F)[C@@H](F)C(=O)CN, activation energy 273 ± 4 kJ/mol; reaction energy +43 ± 4 kJ/mol


B[C@H](CCC)[SiH2][C@@H](P)S
* CCC[C@H]1BP[C@@H](S)[SiH2]1.[H][H], activation energy 89 ± 3 kJ/mol; reaction energy +24 ± 3 kJ/mol
* BC(CCC)[SiH2]C=P.S, activation energy 254 ± 3 kJ/mol; reaction energy +79 ± 3 kJ/mol
* B/C=C/CC.[SiH3]C(P)S, activation energy 281 ± 3 kJ/mol; reaction energy +122 ± 3 kJ/mol
* BC(CCC)/[SiH]=C/P.S, activation energy 287 ± 9 kJ/mol; reaction energy +145 ± 3 kJ/mol
* BC([SiH3])CCC.P=CS, activation energy 298 ± 3 kJ/mol; reaction energy +124 ± 3 kJ/mol